Isomers by computed energy, kcal/mol (gas phase, no zero-point energy; best shapes found; from a machine-learned potential, ±0.5 kcal/mol)

| isomer | energy |
|---|---|
| C[C@H]1CCC(=O)[C@H]1Br | 0.0 |
| CC1=CC(O)(Br)CC1 | 6.5 |
| C=C(C)CCC(=O)Br | 10.1 |
| C[C@]12CC[C@@]1(Br)[C@H]2O | 41.2 |

| isomer | energy |
|---|---|
| C/C=C/O[SiH2]N | 0.0 |
| CC(C=O)[SiH2]N | 16.3 |
| C/C(=C/O)[SiH2]N | 19.9 |
| C[C@H]1[SiH2]N[C@H]1O | 30.7 |